Calculated reactions and barriers (electronic energies, gas phase; reactants and products apart; closed-shell steps only; machine-learned potential, ±0.03 eV)

O=[S:1](=O)(COc1ccccc1)[Cl:2].[PH3:3]>>O=[S:1](=O)(COc1ccccc1)[PH3:3][Cl:2]
broken S1-Cl2; formed S1-P3, Cl2-P3
barrier 2.02 eV; energy change 0.72 eV

O=[S:1](Cl)(COc1ccccc1)=[O:2].[PH3:3]>>O=[S:1](Cl)(COc1ccccc1)([OH:2])[PH2:3]
broken P3-H4; formed S1-P3, O2-H4
barrier 2.76 eV; energy change 1.57 eV

O=[S:1](COc1ccccc1)(=[O:2])[Cl:3].[PH3:4]>>O=[S:1](COc1ccccc1)([OH:2])=[PH2:4][Cl:3]
broken S1-Cl3, P4-H5; formed S1-P4, O2-H5, Cl3-P4
barrier 3.00 eV; energy change 1.05 eV

O=[S:1](Cl)(COc1ccccc1)=[O:2].[PH3:3]>>O=[SH:1](Cl)(COc1ccccc1)[O:2][PH2:3]
broken P3-H4; formed S1-H4, O2-P3
barrier 3.30 eV; energy change 1.36 eV

* * *

F[C:1]1=C=N[O:2][CH:3](F)[CH2:4]1>>F[C:1]#CN=[O:2].F[CH:3]=[CH2:4]
broken C1-C4, O2-C3
barrier 2.88 eV; energy change 2.23 eV

* * *

C[S:1](=O)(Cl)=[O:2].O=CO[OH:3]>>C[S:1](=O)(Cl)([OH:2])[O:3]OC=O
broken O3-H4; formed S1-O3, O2-H4
barrier 1.45 eV; energy change 1.30 eV

O=S(Cl)([CH3:1])=[O:2].OO[CH:4]=[O:3]>>O=S(Cl)(=[CH2:1])[O:2][CH:4](OO)[OH:3]
broken C1-H5; formed O2-C4, H5-O3
barrier 2.15 eV; energy change 1.98 eV

C[S:1](=O)(Cl)=[O:2].O([CH:4]=[O:3])[OH:5]>>C[S:1]1(=O)(Cl)[O:2][CH:4]([OH:3])O[O:5]1
broken O5-H6; formed S1-O5, O2-C4, O3-H6
barrier 2.20 eV; energy change 1.63 eV

C[S:1](=O)(=O)[Cl:2].OO[CH:4]=[O:3]>>C[S:1](=O)(=O)[O:3][CH:4](OO)[Cl:2]
broken S1-Cl2; formed S1-O3, Cl2-C4
barrier 2.23 eV; energy change 0.03 eV

C[S:1](=O)(Cl)=[O:2].O=[CH:3][O:4]O>>C[S:1](=O)(Cl)([O:2][CH:3]=O)[O:4]O
broken C3-O4; formed S1-O4, O2-C3
barrier 2.65 eV; energy change 2.32 eV